Computed activation energies (gas phase, electronic energies; machine-learned potential, ±0.6 kcal/mol)

reaction, barrier (kcal/mol)
C=CC1=NC(C)(N)C1=C -> C=C=C(C=C)/N=C(\C)N | 31.9
C=CC1=NC(C)(N)C1=C -> C=CC1=C2C[NH2+]C2(C)[N-]1 | 71.7
C=CC1=NC(C)(N)C1=C -> C=C1/C(=C/C)N2CC12N | 85.5